Computed reactions, easiest found (gas phase, no zero-point energy; products apart; closed-shell steps only)

# CC(=O)S/C(C)=C(\S)CO

| product | reaction energy (kJ/mol) | barrier (kJ/mol) | kind |
|---|---|---|---|
| CC(=O)S/C(CO)=C(/C)S | -12 ± 3 | 139 ± 3 |  |
| CC(=O)SC(C)C(=S)CO | -19 ± 3 | 209 ± 3 |  |
| CC(=S)C(=S)CO.CC=O | 116 ± 3 | 215 ± 3 | loss of acetaldehyde |
| CC(=O)S[C@@H](C)[C@]1(S)CO1 | 47 ± 3 | 276 ± 3 |  |
| C=C(S)C(=C)SC(C)=O.O | 56 ± 3 | 280 ± 3 | loss of water |


# C=C=C(C)[C@@H]1CC[C@H]1OC

| product | reaction energy (kJ/mol) | barrier (kJ/mol) | kind |
|---|---|---|---|
| C=C/C(C)=C\C(C=C)OC | -52 ± 2 | 249 ± 9 |  |
| C#C/C(C)=C/C(CC)OC | -10 ± 2 | 298 ± 2 |  |
| C=C=C(C)C(C=C)COC | 7 ± 2 | 320 ± 2 |  |
| CO[C@]12CC[C@H]1C(C)=C2C | -38 ± 2 | 373 ± 2 |  |